Isomers by computed energy, eV (electronic energies, gas phase; best shapes found; from a machine-learned potential)

isomer,energy
CCC(C)C/N=C\S,0.00
C=NCSC(C)CC,0.33 ± 0.02
C=[N+]([S-])CC(C)CC,0.68 ± 0.03
CCC(C)CN1CS1,0.82 ± 0.02

---

isomer,energy
C=C1CC(C)(C)C(C)O1,0.00
C=C[C@@H]1O[C@@H](C)C1(C)C,1.04 ± 0.02
C#CC(C)(C)C(C)(C)O,1.16 ± 0.02
C=C=CC(C)(C)C(C)O,1.23 ± 0.02

---

isomer,energy
C=C[C@H]1C=C[C@@H](CCO)C=C1,0.00
OCCC1C=CC2(C=C1)CC2,0.08 ± 0.02
C=CC1=C[C@H]2[C@@H](C1)[C@H]2CCO,0.19 ± 0.02

---

isomer,energy
CCC(C)(C#N)CC,0.00
CCC1(CC)CC1=N,1.67 ± 0.02
CCC1(C)[C]NCC1,1.73 ± 0.02

---

isomer,energy
B[C@@H]1[C@H](C)[SiH2]N1C(C)(C)CN,0.00
B/C(=N\C(C)(C)CN)C(C)[SiH3],0.36 ± 0.03
[BH3-]C(C)([SiH3])C#[N+]C(C)(C)CN,0.81 ± 0.03

---

isomer,energy
O=C1CS(=O)C(F)O1,0.00
O=C1COSC(F)O1,0.29 ± 0.09
CC(=O)OC(F)=S=O,0.57 ± 0.09
F[C@@H]1O[C@]2(CO2)OS1,1.47 ± 0.09
C=C([O-])OC(F)[S+]=O,2.07 ± 0.09